Calculated reactions, lowest barriers found (electronic energies, gas phase; reactants and products apart; ±0.8 kcal/mol)

**CC1=NONC1.[NH2+]=C/C([O-])=C/O**
1. C/C(=C/N)N=O.N=C/C(O)=C/O; reaction energy -20.6 kcal/mol; barrier 19.4 kcal/mol
2. CC1=CNON1.[NH2+]=C/C([O-])=C/O; reaction energy 19.4 kcal/mol; barrier 36.6 kcal/mol  (hydrogen shift, carried by another molecule)